Calculated reactions, lowest barriers found (gas phase, electronic energies; reactants and products apart; closed-shell steps only; machine-learned potential)

product, reaction energy, barrier (kJ/mol)

# NC1(C#CF)CCO1
C=C(N)C#CF.C=O	48 ± 2	170 ± 2
NC1=C([C]F)CCO1	-99 ± 2	197 ± 2
NC(=C=CF)CC=O	-140 ± 2	202 ± 3
C=C.NC(=O)C#CF	-29 ± 2	230 ± 2
N=C(C#CF)CCO	-55 ± 2	233 ± 2

# C=CC(O)(O)C(=C)C
C=CC(=O)C(=C)C.O	20 ± 1	191 ± 1
C=C1CCCC1(O)O	-68 ± 1	284 ± 8
C#CC.CC=C(O)O	143 ± 1	303 ± 1
C#C.CC(C)=C(O)O	161 ± 1	311 ± 1
C[C@@]12CC[C@@H]1C2(O)O	59 ± 1	318 ± 9
C=CC.C=CC(=O)O	-5 ± 1	319 ± 1

# C#CC(C)(O)C(C)(C)NC
C=C=C(C)O.CN=C(C)C	64 ± 3	204 ± 3
C#CC(C)=O.CNC(C)C	64 ± 3	376 ± 3
C.C#CC(=O)C(C)(C)NC	46 ± 3	394 ± 3
C=C1CC1(O)C(C)(C)NC	25 ± 3	432 ± 3

# C=C(SSC)[C@@H]1C[C@H]1CC
C=S.CC[C@@H]1C[C@H]1C(C)=S	112 ± 3	188 ± 3
C=C(/C=C(\C)SSC)CC	-35 ± 3	277 ± 9
C=C(CC)CC(=C)SSC	-26 ± 3	302 ± 9

# C[C@@H]1S[C@](C)(Cl)COC1=S
CC1=COC(=S)C(C)S1.Cl	47 ± 3	165 ± 3
C=C1COC(=S)C(C)S1.Cl	68 ± 3	192 ± 3
C/C(Cl)=C\OC(=S)C(C)S	55 ± 3	309 ± 9
C[C@@H]1S[C@](Cl)(CO)CC1=S	-10 ± 3	400 ± 3
C[C@@H]1S[C@@H]([C@H](C)Cl)OC1=S	-21 ± 3	414 ± 9

# O=C=C1NC=C=CO1
C#C/C=[NH+]\C([O-])=C=O	-37 ± 9	46 ± 3
C#CC1OC(=N)C1=O	-152 ± 2	93 ± 2
O=C=C=[NH+]C=C=C[O-]	68 ± 9	105 ± 3

# CNC1CP1C
C/N=C/CPC	-22 ± 2	165 ± 2
C=C(NC)PC	-8 ± 2	242 ± 9
C/N=C/P(C)C	-35 ± 2	246 ± 9
C/N=C\CPC	-7 ± 2	263 ± 2
C[NH2+]C1[CH-]P1C	240 ± 2	268 ± 2

# COC(C)(/N=C\F)NN
C/C(=N\CF)NN.C=O	34 ± 3	180 ± 3
CC(/N=C\F)=N\N.CO	43 ± 3	221 ± 3
C/C(=N/CF)NN.C=O	58 ± 3	223 ± 3

# CCC(F)/C(=C\NO)ON
CC/C(F)=C(\C=N)ON.O	-111 ± 3	164 ± 9
CC[C@@H](F)[C@H](ON)[C@@H]1NO1	18 ± 3	313 ± 3

# CC1(C)C[Si]1(C)C
C=C(C)C[SiH](C)C	-49 ± 2	205 ± 2
C=C(C)[Si](C)(C)C	-82 ± 2	251 ± 9

# C=CC(C)(O)C(=N)S
C=CC(C)(O)C(N)=S	-59 ± 2	121 ± 2
C/C=C(/C)O.N=C=S	-2 ± 2	150 ± 3
C=CC(C)(O)C#N.S	32 ± 2	226 ± 2
C[C@@H]1O[C@]1(C)C(=N)S	18 ± 2	297 ± 2

# C/C=C(/C)BO.CC(S)C(=N)S
C[C@H](BO)[C@@H](C)NC(=S)[C@@H](C)S	-125 ± 4	89 ± 4
C=C[C@@](C)(BO)[C@](N)(S)[C@@H](C)S	-15 ± 4	153 ± 4
C[C@H](BO)[C@@H](C)C[C@@H](S)C(=N)S	-65 ± 4	360 ± 4